Computed reactant, transition state and product (electronic energies, gas phase; machine-learned potential, ±0.5 kcal/mol)

O[C@H]1NP2C[C@]12Br → C=C1C(O)NP1Br

Start (Å)
O 2.046 -0.479 0.346
C 0.789 -0.375 -0.225
N -0.100 -1.484 0.131
P -1.376 -0.541 0.858
C -1.400 0.770 -0.462
C -0.135 0.727 0.322
Br 0.562 2.254 1.191
H 1.927 -0.723 1.270
H 0.958 -0.261 -1.297
H -0.306 -2.166 -0.588
H -1.374 0.488 -1.508
H -2.059 1.596 -0.224

Saddle point (Å), 29.4 kcal/mol above the start
O 1.907 -0.466 -0.050
C 0.583 -0.602 -0.301
N -0.149 -1.625 0.510
P -1.457 -0.703 0.899
C -1.184 1.232 -0.783
C -0.432 0.500 0.121
Br 0.770 1.646 1.835
H 1.983 0.114 0.734
H 0.449 -0.841 -1.357
H -0.029 -2.623 0.434
H -0.811 1.467 -1.771
H -2.096 1.710 -0.456

Product (Å), -22.8 kcal/mol from the start
O 1.743 -0.266 -0.376
C 0.430 -0.720 -0.519
N -0.065 -1.555 0.574
P -1.158 -0.496 1.290
C -1.049 1.376 -0.973
C -0.659 0.322 -0.270
Br 0.097 0.801 2.724
H 1.786 0.260 0.432
H 0.393 -1.218 -1.485
H 0.428 -2.346 0.952
H -0.566 1.629 -1.908
H -1.847 2.019 -0.629

Bond lengths, start to saddle to product (Å; atoms in order): P4-C5 1.86, 2.58, 2.94; C6-Br7 1.89, 2.39, 3.13; P4-Br7 3.42, 3.37, 2.31